[1,2] hydrogen shift, calculated barrier and reaction energy (electronic energies, gas phase; closed-shell steps only; from a machine-learned potential)

barrier, reaction energy in kJ/mol
C=CCC(C)(OS)C(C)(C)O>>C=CCC(C)([OH+][S-])C(C)(C)O  210 ± 3  122 ± 3
S=C1CCN=C1Br>>[S-]C1=C(Br)[NH+]=CC1  273 ± 2  82 ± 2
CC1=C(C(C)O)N=[NH+][BH2-]1>>C[C@@H](O)C1=NNB[C@@H]1C  15 ± 3  -122 ± 3
CC1(C)[C@@H]2[C@H](Cl)N21>>CC1(C)[C-]2C(Cl)[NH+]21  257 ± 2  168 ± 2
F/C(CCl)=C1/OP1>>F/C(CCl)=C1/[OH+][P-]1  236 ± 9  157 ± 9
C[C@H](C[C@@H](C)S)/C(N)=C\O>>C[C@H](C[C@@H](C)S)C(=[NH2+])C[O-]  271 ± 3  176 ± 3